Easiest reactions found, calculated (gas phase, no zero-point energy; products apart; closed-shell steps only; ±0.03 eV)

reaction, barrier, reaction energy (eV)
NC(=O)NOc1ccccc1 >> N/C(O)=N\Oc1ccccc1  1.96  0.37
NC(=O)NOc1ccccc1 >> N=C=O.NC1C=CC=CC1=O  2.04  0.11
NC(=O)NOc1ccccc1 >> [NH3+]/C([O-])=N/Oc1ccccc1  2.23  1.38
NC(=O)NOc1ccccc1 >> N=C(O)NOc1ccccc1  2.31  0.67
NC(=O)NOc1ccccc1 >> O=C1NOC2(C=CC=CC2)N1  2.95  0.99
CC(C)NC(=O)NOC(F)(F)F >> CC(C)[NH2+]/C([O-])=N/OC(F)(F)F  1.88  0.88
CC(C)NC(=O)NOC(F)(F)F >> CC(C)/N=C(/O)NOC(F)(F)F  2.16  0.74
CC(C)NC(=O)NOC(F)(F)F >> C=CC.NC(=O)NOC(F)(F)F  3.58  0.79
CC(=O)NNC(=O)Nc1ccccc1 >> CC(=O)N/N=C(\[O-])[NH2+]c1ccccc1  2.20  1.36
CC(=O)NNC(=O)Nc1ccccc1 >> C.O=C=NNC(=O)Nc1ccccc1  3.77  0.98
O=C(NO)NC(F)(F)F >> ON/C(O)=N\C(F)(F)F  1.95  0.46
O=C(NO)NC(F)(F)F >> [O-]/C(=N\C(F)(F)F)[NH2+]O  1.96  0.76
O=C(NO)NC(F)(F)F >> O/N=C(/O)NC(F)(F)F  1.99  0.32
O=C(NO)NC(F)(F)F >> NC(F)(F)F.O=C=NO  2.26  1.15
O=C(NO)NC(F)(F)F >> F.O=C(N=C(F)F)NO  2.67  1.05
COC(=O)NC(=O)NCF >> CO/C(O)=N\C(=O)NCF  1.94  0.66
COC(=O)NC(=O)NCF >> COC(=O)N/C(O)=N\CF  2.03  0.61
COC(=O)NC(=O)NCF >> CO.O=C=NC(=O)NCF  2.22  0.96
COC(=O)NC(=O)NCF >> C=NC(=O)NC(=O)OC.F  2.34  0.83
COC(=O)NC(=O)NCF >> COC(N)=O.O=C=NCF  2.35  0.74
O=C(NS)NC1CO1 >> O=C(N[S-])/[NH+]=C/CO  1.24  0.63
O=C(NS)NC1CO1 >> O/C(=N/S)NC1CO1  1.87  0.62
O=C(NS)NC1CO1 >> O=C(/N=C/CO)NS  1.88  -0.38
O=C(NS)NC1CO1 >> O/C(=N/C1CO1)NS  2.15  0.66
O=C(NS)NC1CO1 >> O=CCNC(=O)NS  2.26  -0.78